Calculated reaction path (electronic energies, gas phase; machine-learned potential, ±0.03 eV)

C=CCl.C[C+](C)C → CC(C)CC[CH+]Cl (addition)

Start (Å)
C 2.33 -0.56 -0.86
C 2.36 -1.88 -0.68
Cl 0.97 0.22 -1.60
H 3.11 0.12 -0.58
H 1.55 -2.52 -1.01
H 3.22 -2.32 -0.21
C -0.51 1.82 0.63
C -0.91 0.47 0.19
C -0.51 -0.68 1.01
C -2.02 0.33 -0.76
H -0.44 2.53 -0.19
H -1.35 2.14 1.26
H 0.38 1.82 1.25
H -0.96 -0.48 1.99
H 0.56 -0.69 1.18
H -0.86 -1.63 0.63
H -1.89 -0.54 -1.41
H -2.21 1.24 -1.34
H -2.90 0.12 -0.13

Saddle point (Å), 0.91 eV above the start
C 1.79 -0.59 -1.26
C 1.44 -1.83 -0.89
Cl 0.97 0.26 -2.49
H 2.63 -0.06 -0.84
H 0.65 -2.37 -1.39
H 2.06 -2.36 -0.17
C -0.15 1.81 0.60
C -0.70 0.41 0.58
C 0.17 -0.68 0.87
C -1.96 0.16 -0.20
H 0.13 2.10 -0.42
H -0.92 2.51 0.94
H 0.72 1.91 1.24
H -0.91 0.10 1.71
H 1.08 -0.50 1.42
H -0.23 -1.68 0.86
H -1.76 0.34 -1.25
H -2.74 0.85 0.11
H -2.33 -0.86 -0.08

Product (Å), +0.07 eV from the start
C 1.56 0.11 -1.36
C 0.89 -1.06 -0.84
Cl 1.37 0.67 -2.87
H 2.33 0.61 -0.77
H 0.11 -1.41 -1.51
H 1.72 -1.79 -0.87
C -0.11 1.48 0.64
C -0.62 0.07 0.88
C 0.48 -0.96 0.64
C -1.88 -0.21 0.06
H 0.19 1.63 -0.41
H -0.89 2.22 0.81
H 0.74 1.72 1.28
H -0.88 -0.02 1.94
H 1.36 -0.73 1.25
H 0.14 -1.96 0.93
H -1.71 -0.02 -1.00
H -2.69 0.44 0.38
H -2.21 -1.24 0.17

Changing bonds at start, saddle and product (Å; atoms numbered as listed): C9–H14 1.10, 1.57, 2.10; C2–C9 3.54, 2.46, 1.55; C8–H14 2.04, 1.19, 1.09


NCC(CC(N)=O)C(=O)O → NC[C@H]1C[C@@](N)(O)OC1=O

Start (Å)
C 0.11 0.03 -0.82
C -0.39 0.26 0.61
C -1.25 -0.91 1.06
N -0.45 -2.14 1.06
C 1.44 0.68 -1.10
N 2.22 0.06 -2.01
O 1.80 1.72 -0.56
C -1.16 1.57 0.74
O -2.32 1.61 1.07
O -0.48 2.68 0.45
H 0.18 -1.04 -0.99
H -0.61 0.44 -1.54
H 0.48 0.33 1.27
H -1.69 -0.67 2.03
H -2.08 -1.04 0.37
H -1.05 -2.94 1.20
H 0.19 -2.13 1.84
H 1.97 -0.83 -2.39
H 3.12 0.46 -2.23
H 0.43 2.44 0.16

Saddle point (Å), 1.59 eV above the start
C 0.11 0.08 -0.88
C -0.32 -0.05 0.58
C -1.45 -1.04 0.74
N -0.98 -2.40 0.42
C 1.27 1.00 -1.04
N 2.48 0.55 -0.79
O 1.21 2.16 -1.65
C -0.65 1.38 1.07
O -1.53 1.55 1.90
O 0.12 2.25 0.53
H 0.38 -0.91 -1.28
H -0.71 0.47 -1.47
H 0.53 -0.40 1.17
H -1.85 -0.93 1.75
H -2.26 -0.79 0.05
H -1.77 -3.02 0.33
H -0.44 -2.75 1.20
H 2.61 -0.37 -0.42
H 3.26 1.19 -0.86
H 0.49 2.60 -1.12

Product (Å), +0.63 eV from the start
C 0.30 -0.08 -0.84
C -0.19 -0.33 0.58
C -1.52 -1.05 0.69
N -1.41 -2.38 0.11
C 1.10 1.22 -0.73
N 2.48 0.99 -0.51
O 1.02 2.07 -1.82
C -0.25 1.07 1.16
O -0.83 1.43 2.15
O 0.46 1.93 0.39
H 0.89 -0.88 -1.27
H -0.56 0.10 -1.50
H 0.56 -0.88 1.15
H -1.84 -1.03 1.74
H -2.27 -0.49 0.12
H -2.32 -2.81 0.05
H -0.85 -2.98 0.70
H 2.63 0.37 0.26
H 2.95 1.86 -0.34
H 0.13 2.43 -1.85

Changing bonds at start, saddle and product (Å; atoms numbered as listed): O10–H20 0.98, 1.73, 2.32; C5–O10 3.18, 2.32, 1.47; O7–H20 1.71, 0.99, 0.96


OB(O)/C=C/C1CCC1 → OB(O)[C@H]1[C@@H]2CCC[C@@H]21

Start (Å)
C 0.18 -0.36 -0.30
C 1.15 -1.27 -0.19
C -0.14 0.70 0.69
C -0.30 2.15 0.18
C -1.47 2.33 1.18
C -1.60 0.80 1.21
B 1.41 -2.35 -1.28
O 2.40 -3.27 -1.05
O 0.64 -2.34 -2.41
H -0.45 -0.38 -1.19
H 1.78 -1.26 0.70
H 0.55 0.66 1.53
H -0.67 2.16 -0.84
H 0.56 2.81 0.26
H -1.11 2.71 2.14
H -2.33 2.92 0.87
H -1.83 0.31 2.15
H -2.30 0.45 0.45
H 2.52 -3.91 -1.75
H 0.84 -3.02 -3.05

Saddle point (Å), 4.09 eV above the start
C 0.01 -0.73 -0.98
C -0.79 -1.40 0.12
C -0.04 0.32 0.08
C -0.64 1.70 -0.13
C -1.17 1.74 1.30
C -1.41 0.22 1.29
B 1.42 -1.31 -1.30
O 2.31 -1.46 -0.27
O 1.68 -1.66 -2.59
H -0.59 -0.49 -1.85
H -0.05 -1.75 0.86
H 0.84 0.34 0.71
H -1.45 1.65 -0.85
H 0.08 2.46 -0.45
H -0.39 2.02 2.00
H -2.06 2.35 1.49
H -1.24 -0.32 2.22
H -2.39 0.01 0.90
H 3.16 -1.84 -0.52
H 2.55 -2.03 -2.75

Product (Å), -0.53 eV from the start
C 0.16 -0.53 -0.78
C -0.11 -0.50 0.72
C 0.56 0.67 0.07
C -0.40 1.85 0.07
C -1.48 1.47 1.10
C -1.51 -0.07 1.15
B 1.27 -1.46 -1.32
O 2.35 -1.70 -0.51
O 1.13 -1.98 -2.58
H -0.71 -0.37 -1.40
H 0.46 -1.18 1.34
H 1.62 0.84 0.21
H -0.84 1.99 -0.92
H 0.10 2.77 0.34
H -1.18 1.85 2.08
H -2.46 1.90 0.87
H -1.74 -0.43 2.15
H -2.26 -0.48 0.47
H 3.02 -2.27 -0.89
H 1.85 -2.54 -2.86

Changing bonds at start, saddle and product (Å; atoms numbered as listed): C2–B7 1.55, 2.62, 2.64; C3–C6 1.55, 1.83, 2.45; C1–B7 2.54, 1.56, 1.54; C2–C3 2.52, 1.87, 1.50; C2–C6 3.72, 2.09, 1.52